[R]c1ccccc1 with ozone (addition): computed barriers for 5 substituents R (gas phase, no zero-point energy; relative to separate molecules; lowest routes found; machine-learned potential)

R = tert-butyl: CC(C)(C)c1ccccc1.O=[O+][O-] → CC(C)(C)c1ccccc1OOO

| R | barrier (kcal/mol) | reaction energy (kcal/mol) |
|---|---|---|
| tert-butyl | 31 ± 2 | -43 ± 1 |
| hydroxymethyl | 32 ± 2 | -46 ± 1 |
| acetyl | 33 ± 2 | -43 ± 1 |
| chloromethyl | 33 ± 2 | -45 ± 1 |
| carboxy | 36 ± 2 | -42 ± 1 |